Computed reactions and barriers (gas phase, no zero-point energy; products apart)

C=C(C)/C(=C(\N(C)S)[CH3:3])[NH:1][SH:2]>>C=C(C)C(C(N(C)S)=[CH2:3])=[NH:1].[SH2:2]
broken N1–S2, C3–H4; formed S2–H4
ΔE 1.1 ± 0.8 kcal/mol, activation energy 39.4 ± 2.1 kcal/mol

C=C(C)/C(=C(/C)[N:2](C)[SH:3])[NH:1]S>>C=C(C)C(/C(C)=[N:2]/C)=[N:1]\S.[SH2:3]
broken N1–H4, N2–S3; formed S3–H4
ΔE -7.0 ± 0.8 kcal/mol, activation energy 40.9 ± 2.2 kcal/mol